Calculated reaction energies (gas phase, no zero-point energy; ±0.6 kcal/mol)

reactant: C=C/C=C(\O)C(=C)Br
product: C=C(Br)C(=O)/C=C\C
reaction energy: -5.4 kcal/mol

reactant: C=C/C=C(\O)C(=C)Br
product: C=CC1CC(Br)=C1O
reaction energy: +8.9 kcal/mol

reactant: C=C/C=C(\O)C(=C)Br
product: C=C(Br)C1(O)C=CC1
reaction energy: +14.8 kcal/mol

reactant: C=C/C=C(\O)C(=C)Br
product: C/C=C\C1(O)C=C1Br
reaction energy: +37.7 kcal/mol

reactant: C=C/C=C(\O)C(=C)Br
product: C/C(Br)=C(/O)C1C=C1
reaction energy: +32.3 kcal/mol